Lowest calculated barriers found (gas phase, electronic energies; reactants and products apart; closed-shell steps only; machine-learned potential)

Start: CCC1NC1=C(C)C

| product | barrier (kcal/mol) | reaction energy (kcal/mol) | kind |
|---|---|---|---|
| CCC1C(=N)C1(C)C | 39.4 ± 2.1 | -4.2 ± 0.6 | [1,3] shift of a group |

Start: NC(=O)C1CC(=S)CS1

| product | barrier (kcal/mol) | reaction energy (kcal/mol) | kind |
|---|---|---|---|
| NC(=O)C1CC(S)=CS1 | 39.2 ± 0.6 | -0.5 ± 0.6 |  |
| N=C(O)C1CC(=S)CS1 | 48.2 ± 0.6 | 12.1 ± 0.6 | [1,3] hydrogen shift |
| NC(=O)C1C=C(S)CS1 | 61.5 ± 0.6 | 0.7 ± 0.6 | [1,3] hydrogen shift |
| N/C(O)=C1/CC(=S)CS1 | 67.7 ± 0.7 | 21.9 ± 0.6 | [1,3] hydrogen shift |
| N=C=O.S=C1CCSC1 | 88.4 ± 0.6 | 17.2 ± 0.6 | loss of isocyanic acid |

Start: CO[C@@]12CCC[C@H]1CCO2

| product | barrier (kcal/mol) | reaction energy (kcal/mol) | kind |
|---|---|---|---|
| C1=C2OCCC2CC1.CO | 59.0 ± 0.4 | 16.0 ± 0.4 | loss of methanol |
| COCCC1CCCC1=O | 76.1 ± 0.4 | -7.9 ± 0.4 |  |
| C=CC1CCCC1=O.CO | 76.6 ± 0.4 | 9.4 ± 0.4 | loss of methanol |
| C1C[C@H]2CCO[C@@H]2C1.C=O | 78.8 ± 0.5 | 20.2 ± 0.4 | loss of formaldehyde |
| COC1=CCCC1CCO | 88.9 ± 0.4 | 2.7 ± 0.4 |  |

Start: C/C=C(/C)OC(=N)NC

| product | barrier (kcal/mol) | reaction energy (kcal/mol) | kind |
|---|---|---|---|
| CCC(C)=O.CNC#N | 39.6 ± 0.7 | 8.0 ± 0.6 |  |
| C/C=C(/C)O/C(N)=N\C | 48.7 ± 0.6 | 3.7 ± 0.6 | [1,3] hydrogen shift |
| C/C=C(/C)O.CN=C=N | 57.0 ± 0.6 | 22.2 ± 0.6 |  |
| C=CC(C)=O.CNC=N | 61.0 ± 0.6 | 15.3 ± 0.6 |  |
| C=C=CC.CNC(N)=O | 61.8 ± 0.6 | 14.4 ± 0.6 |  |

Start: C/N=C(/F)C#N.NSC1(O)CC1

| product | barrier (kcal/mol) | reaction energy (kcal/mol) | kind |
|---|---|---|---|
| CNC(F)(C#N)OC1(SN)CC1 | 48.9 ± 0.8 | -14.6 ± 0.8 | addition |
| C/N=C(/F)C(=N)OC1(SN)CC1 | 50.3 ± 0.8 | -13.0 ± 0.8 | addition |
| C/N=C(/F)C(=N)NSC1(O)CC1 | 52.3 ± 0.8 | -16.9 ± 0.8 | addition |

Start: C=NC(CC)C(C)(C)N

| product | barrier (kcal/mol) | reaction energy (kcal/mol) | kind |
|---|---|---|---|
| CC(C)=N.CC/C=N/C | 48.9 ± 0.6 | 14.4 ± 0.6 |  |
| C=C(C)N.CC/C=N/C | 59.2 ± 0.7 | 18.2 ± 0.6 |  |
| CC(C)(N)C1CCCN1 | 94.3 ± 0.6 | -10.9 ± 0.6 |  |
| CC[C@@H]1NCC[C@@]1(C)N | 105.1 ± 0.6 | -10.6 ± 0.6 |  |